Isomers, calculated energies in eV (gas phase, electronic energies; best shapes found; machine-learned potential, ±0.016 eV)

isomer,energy
CC(/C=C\O)=C1\CC1C,0.00
CC(/C=C(\C)O)=C1CC1,0.03
C/C=C/C(C)=C1/CC1O,0.24
CC(=C1CC1)[C@H]1O[C@H]1C,0.73
CC(=C1CC1)[C@H]1C[C@H]1O,0.74
C/C(=C/C(C)O)C1=CC1,0.76